Calculated relative energies of isomers, kJ/mol (gas phase, electronic energies; best shapes found; machine-learned potential, ±2 kJ/mol)

Cc1[nH]oc(=O)c1P  0
Cc1noc(O)c1P  2
CC(=N)C1(P)OC1=O  32
CC1NOC(=O)C1=P  59
C/C(=N/O)C(P)=C=O  85
CC12NOC(O)=C1P2  244
CC1=C2PC2(O)ON1  277

---

CCOCNC(N)=O  0
CCONCC(N)=O  173
CCONCC(=N)O  223
CCON/C=C(\N)O  266